[1,4] shift of a group, calculated reaction energy and barrier (gas phase, electronic energies; closed-shell steps only)

(reaction energy, barrier; eV)
- BCC(=O)C1(Cl)OC=C1F → O=C1C[BH2-][O+]=CC(F)=C1Cl: -1.68 ± 0.03, 0.84 ± 0.03
- N#COC(=O)C(=N)O → N#C/[NH+]=C(/O)C(=O)[O-]: +1.04 ± 0.02, 1.29 ± 0.02
- C=N/C(=C/SC)CCl → C=N/C([CH2-])=C/[S+](C)Cl: +1.16 ± 0.02, 1.84 ± 0.02
- CC=C=C(/C=N/SC)OC → CC=C=C([O-])/C=[N+](\C)SC: +0.81 ± 0.03, 2.80 ± 0.03
- C#CSC1(C)CC1 → CC1=[S+][C-]=CCC1: +0.64 ± 0.02, 2.82 ± 0.09
- CSC1(C)SC=C(C)N1C → CC1=[N+](C)[C@](C)([S-])S[C@@H]1C: +0.48 ± 0.03, 2.84 ± 0.03
- CS[C@H](C)[C@](C)(N)C(C)=N → C[NH2+][C@](C)(C(C)=N)[C@@H](C)[S-]: +0.81 ± 0.03, 3.31 ± 0.03
- CCCN(C)/C=C\F → C=[N+](C)[CH-]C(F)CC: +0.87 ± 0.02, 3.35 ± 0.02
- CO[SiH](C)CN(C)C=O → C[SiH]([O-])C[N+](C)(C)C=O: +1.68 ± 0.03, 3.63 ± 0.03